Computed reactant, transition state and product (electronic energies, gas phase; ±2 kJ/mol)

C[Si](C)(C)CCBr → C=C.C[Si](C)(C)Br (loss of ethylene)

Reactant (Å):
C -0.921 1.051 -0.507
C -1.010 0.888 -2.009
Br -1.752 -0.850 -2.520
Si 0.210 -0.144 0.425
C -0.681 -1.707 0.921
C 0.781 0.743 1.969
C 1.676 -0.543 -0.660
H -1.925 1.028 -0.075
H -0.535 2.062 -0.325
H -0.038 0.928 -2.492
H -1.673 1.610 -2.476
H -0.071 -2.280 1.622
H -1.629 -1.482 1.412
H -0.894 -2.337 0.058
H 1.400 0.094 2.589
H -0.066 1.067 2.575
H 1.370 1.629 1.722
H 1.360 -1.055 -1.570
H 2.377 -1.198 -0.139
H 2.219 0.359 -0.947

Transition state (Å), 195 kJ/mol above it:
C -0.682 1.724 -0.223
C -1.212 1.582 -1.464
Br -0.948 -1.016 -2.366
Si 0.175 -0.422 0.072
C -1.007 -1.726 0.672
C 0.771 0.337 1.703
C 1.771 -0.715 -0.831
H -1.326 1.686 0.646
H 0.286 2.188 -0.102
H -0.634 1.786 -2.353
H -2.242 1.307 -1.617
H -0.805 -1.958 1.719
H -2.034 -1.371 0.584
H -0.930 -2.616 0.053
H 1.296 -0.473 2.218
H -0.038 0.668 2.356
H 1.478 1.157 1.576
H 1.714 -1.613 -1.441
H 2.594 -0.779 -0.117
H 1.969 0.116 -1.510

Product (Å), at -28 kJ/mol:
C -1.080 3.712 -0.002
C -1.323 2.957 -1.071
Br -0.844 -0.731 -1.922
Si 0.328 -1.332 -0.112
C -0.563 -2.772 0.650
C 0.381 0.118 1.044
C 2.026 -1.795 -0.702
H -1.752 3.726 0.843
H -0.198 4.333 0.062
H -0.650 2.938 -1.916
H -2.201 2.331 -1.133
H -0.032 -3.122 1.538
H -1.571 -2.484 0.948
H -0.640 -3.602 -0.052
H 0.953 -0.140 1.937
H -0.622 0.413 1.352
H 0.848 0.981 0.572
H 1.982 -2.620 -1.412
H 2.652 -2.100 0.140
H 2.504 -0.948 -1.193

Bond lengths, start to saddle to product (Å; atoms in order): C1-Si4 1.89, 2.33, 5.24; C2-Br3 1.96, 2.76, 3.82; Br3-Si4 3.61, 2.75, 2.24


C=C(C)C(Br)CC(=O)OC → C=C1C[C@](O)(OC)C[C@H]1Br

Reactant (Å):
C -0.207 -0.135 -1.562
C 0.702 1.034 -1.187
Br -0.283 2.734 -1.217
C -1.304 -0.476 -0.583
O -2.231 0.232 -0.292
O -1.132 -1.713 -0.080
C -2.143 -2.110 0.853
C 1.446 0.909 0.111
C 0.670 0.755 1.386
C 2.780 0.943 0.089
H 0.425 -1.012 -1.694
H -0.689 0.095 -2.513
H 1.420 1.156 -1.993
H -1.893 -3.125 1.140
H -3.124 -2.069 0.389
H -2.134 -1.452 1.720
H 1.326 0.888 2.243
H 0.228 -0.240 1.457
H -0.138 1.482 1.443
H 3.354 0.857 1.002
H 3.327 1.064 -0.836

Transition state (Å), 242 kJ/mol above it:
C -0.210 0.150 -1.625
C 0.522 1.464 -1.240
Br -0.518 3.047 -1.665
C -0.424 -0.597 -0.311
O -1.332 -0.157 0.486
O -0.268 -1.944 -0.438
C -0.673 -2.699 0.700
C 0.850 1.282 0.231
C 0.089 1.884 1.241
C 1.351 -0.006 0.415
H 0.412 -0.445 -2.291
H -1.169 0.336 -2.105
H 1.434 1.584 -1.817
H -0.482 -3.736 0.446
H -1.726 -2.542 0.914
H -0.086 -2.418 1.574
H 0.411 1.721 2.262
H -0.837 0.907 0.985
H -0.396 2.828 1.039
H 1.486 -0.378 1.423
H 1.968 -0.464 -0.346

Product (Å), at 37 kJ/mol:
C -0.088 0.176 -1.546
C 0.272 1.560 -1.036
Br -1.343 2.709 -0.922
C -0.456 -0.620 -0.294
O -1.802 -0.427 0.089
O -0.290 -1.970 -0.576
C -0.637 -2.834 0.496
C 0.835 1.331 0.343
C 1.536 2.238 1.022
C 0.517 -0.083 0.778
H 0.811 -0.279 -1.968
H -0.878 0.157 -2.291
H 0.925 2.128 -1.689
H -0.427 -3.842 0.152
H -1.690 -2.742 0.747
H -0.032 -2.627 1.382
H 1.933 2.024 2.003
H -2.008 0.513 0.046
H 1.713 3.222 0.610
H 0.086 -0.129 1.775
H 1.424 -0.689 0.758

Bond lengths, start to saddle to product (Å; atoms in order): C9-H18 1.09, 1.37, 4.06; C4-C10 4.38, 2.01, 1.54; O5-H18 3.05, 1.28, 0.96


CC(Br)N(C)C → C=C[NH+](C)C.[Br-] (loss of bromide)

Reactant (Å):
C -0.475 0.895 1.712
C 0.492 0.503 0.626
Br 1.621 -1.063 1.439
N -0.062 0.168 -0.603
C -1.104 -0.843 -0.594
C 0.914 -0.052 -1.655
H 0.077 1.217 2.590
H -1.094 1.719 1.353
H -1.115 0.067 2.002
H 1.283 1.231 0.490
H -0.715 -1.815 -0.271
H -1.914 -0.549 0.065
H -1.502 -0.938 -1.601
H 0.405 -0.074 -2.617
H 1.634 0.762 -1.657
H 1.453 -0.995 -1.511

Transition state (Å), 302 kJ/mol above it:
C -0.408 1.067 1.669
C 0.595 0.334 0.909
Br 1.396 -1.433 1.496
N -0.122 0.116 -0.416
C -1.014 -1.045 -0.471
C 0.742 0.220 -1.590
H -0.012 1.752 2.411
H -0.700 1.071 0.079
H -1.215 0.458 2.072
H 1.483 0.917 0.699
H -0.439 -1.966 -0.548
H -1.616 -1.070 0.432
H -1.661 -0.932 -1.337
H 0.136 0.153 -2.489
H 1.254 1.179 -1.570
H 1.475 -0.588 -1.581

Product (Å), at 123 kJ/mol:
C -0.239 1.692 1.510
C 0.221 0.599 0.923
Br 2.233 -2.139 0.650
N -0.364 0.152 -0.348
C -0.994 -1.200 -0.200
C 0.664 0.146 -1.437
H 0.193 2.017 2.442
H -1.091 0.819 -0.596
H -1.042 2.286 1.090
H 1.015 -0.069 1.252
H -0.193 -1.885 0.091
H -1.760 -1.133 0.566
H -1.423 -1.475 -1.159
H 0.175 -0.162 -2.357
H 1.064 1.151 -1.527
H 1.436 -0.566 -1.133

Changing bonds at start, saddle and product (Å; atoms numbered as listed): C1-H8 1.09, 1.62, 2.43; C2-Br3 2.09, 2.03, 3.41; N4-H8 2.70, 1.22, 1.02